Computed barriers and reaction energies (electronic energies, gas phase; products apart; ±0.7 kcal/mol)

O=[C:1]=[C:2]1OCC1[SiH3:3]>>O=[CH:1][C@:2]12OC[C@H]1[SiH2:3]2
broken Si3–H4; formed C1–H4, C2–Si3
barrier 31.6 kcal/mol, ΔE = -2.1 kcal/mol

O=[C:1]=C1OC[CH:2]1[SiH3:3]>>O=[C:1](C1=[CH:2]CO1)[SiH3:3]
broken C2–Si3; formed C1–Si3
barrier 53.7 kcal/mol, ΔE = -8.0 kcal/mol


CC([S:3][C@H:2](C=[CH2:1])[Si@H](C)N)=[CH2:4]>>CC(=[S:3])[CH2:4][CH2:1]/C=[CH:2]/[SiH](C)N
broken C2–S3; formed C1–C4
barrier 22.7 kcal/mol, ΔE = -4.5 kcal/mol

C[Si@@H](N)[C@@H](SC(=[CH2:3])[CH3:4])[CH:2]=[CH2:1]>>C[Si@@H](N)[C@H]1SC(=[CH2:4])[CH2:3][C@@H:2]1[CH3:1]
broken C4–H5; formed C1–H5, C2–C3
barrier 44.5 kcal/mol, ΔE = -20.9 kcal/mol

C=C(C)S[C@@H:2](C=[CH2:1])[Si@@H:3](C)[NH2:4]>>C=C(C)S/[CH:2]=C\[CH3:1].C[SiH:3]=[NH:4]
broken C2–Si3, N4–H5; formed C1–H5
barrier 55.0 kcal/mol, ΔE = 50.4 kcal/mol

C=C[C@H](S[C:1](C)=[CH2:2])[Si@@H](C)[NH2:3]>>C=C[C@@H]1S[C:1](C)([CH3:2])[NH:3][Si@@H]1C
broken N3–H4; formed C1–N3, C2–H4
barrier 65.4 kcal/mol, ΔE = -11.1 kcal/mol